Computed reactions and their energies (gas phase, electronic energies; relative to separate molecules; machine-learned potential, ±4 kJ/mol)

{"reactant": "C=C/C=C/c1ccc(C(F)(F)F)cc1.P", "reactions_kj_mol": [{"product": "FC(F)(F)c1ccc(C/C=C\\CP)cc1", "reaction_energy": -75, "type": "addition"}]}